Computed reactions and barriers (electronic energies, gas phase; reactants and products apart; closed-shell steps only)

FC1=C[N:1]2C(=N1)[CH2:2]2 → FC1=NC(=[CH2:2])[N:1]=C1 (ring opening): broken N1-C2; barrier 0.8 ± 0.5 kcal/mol   reaction energy -48.5 ± 0.5 kcal/mol

FC1=C[N:1]2C[C:2]2=N1 → FC1=N[C:2]C[N:1]=C1 (ring opening): broken N1-C2; barrier 25.2 ± 0.5 kcal/mol   reaction energy 18.4 ± 2.1 kcal/mol

FC1=[CH:1]N2C(=N1)[CH2:2]2 → FC1=NC2=[CH:2]N2[CH2:1]1 ([1,5] hydrogen shift): broken C2-H3; formed C1-H3; barrier 63.3 ± 0.5 kcal/mol   reaction energy 36.6 ± 0.5 kcal/mol

---

CC[C:1]1(OC)N[O:2]1 → CC/[C:1](=[NH+]\[O-:2])OC (ring opening): broken C1-O2; barrier 40.6 ± 0.5 kcal/mol   reaction energy 2.8 ± 0.5 kcal/mol

---

CO[C:1]1=[CH:2]ON1N.S[CH:3]1N=[CH:4]CS1 → CO[C@@H:1]1N(N)O[C@H:2]1[C@@H:4]1CS[C:3](S)=N1 (addition): broken C3-H5; formed C1-H5, C2-C4; barrier 39.4 ± 0.9 kcal/mol   reaction energy -43.5 ± 0.9 kcal/mol

---

C1=N[CH2:2]C(=[S:1])O1.CC1(Br)[CH:3]=[C:4]1F → C[C@]1(Br)[CH2:3][C@@:4]1(F)[S:1]c1ocn[cH:2]1 (addition): broken C2-H5; formed S1-C4, H5-C3; barrier 16.0 ± 0.8 kcal/mol   reaction energy -48.9 ± 0.8 kcal/mol

CC1(Br)[CH:3]=[C:4]1F.S=C1O[CH:2]=N[CH2:1]1 → C[C@]1(Br)[CH2:3][C@@:4]1(F)[C@@H:2]1N=[CH:1]C(=S)O1 (addition): broken C1-H5; formed C2-C4, H5-C3; barrier 29.6 ± 0.8 kcal/mol   reaction energy -50.2 ± 0.8 kcal/mol

CC1(Br)[CH:3]=[C:4]1F.S=C1O[CH:2]=N[CH2:1]1 → C[C@]1(Br)[C@@H:3]([C@H:2]2N=[CH:1]C(=S)O2)[C@@H:4]1F (addition): broken C1-H5; formed C2-C3, H5-C4; barrier 30.6 ± 0.8 kcal/mol   reaction energy -49.1 ± 0.8 kcal/mol

CC1(Br)[CH:3]=[C:4]1F.S=C1O[CH:2]=N[CH2:1]1 → C[C@]1(Br)[CH2:3][C@@:4]1(F)[C@H:2]1N=[CH:1]C(=S)O1 (addition): broken C1-H5; formed C2-C4, H5-C3; barrier 32.1 ± 0.8 kcal/mol   reaction energy -50.0 ± 0.8 kcal/mol

---

CN(C[SiH3:3])/[CH:1]=[C:2](\[SiH3])CF → CN1C[SiH2:3][C:2]([SiH3])(CF)[CH2:1]1 (rearrangement): broken Si3-H4; formed C1-H4, C2-Si3; barrier 40.7 ± 0.6 kcal/mol   reaction energy -21.5 ± 0.7 kcal/mol

C[N:1](/C=C(/CF)[SiH3:2])[CH2:3][SiH3] → C/[N:1]=C\C(CF)=[SiH2:2].[SiH3][CH3:3] (fragmentation): broken N1-C3, Si2-H4; formed C3-H4; barrier 80.0 ± 0.6 kcal/mol   reaction energy 28.4 ± 0.6 kcal/mol

---

C=NS[C:1]/C(O)=N\[CH3:2] → C=NS/[CH:1]=C(\O)N=[CH2:2] ([1,4] hydrogen shift): broken C2-H3; formed C1-H3; barrier 22.4 ± 0.6 kcal/mol   reaction energy -35.7 ± 0.6 kcal/mol

C=NS[C:1]/[C:2](=N\C)[OH:3] → C=NS[C:1](=[C:2]=NC)[OH:3] ([1,2] shift of a group): broken C2-O3; formed C1-O3; barrier 36.5 ± 0.6 kcal/mol   reaction energy -14.3 ± 0.6 kcal/mol

C=NS[C:1]/C(O)=[N:2]\[CH3:3] → C=NS[C:1]1([CH3:3])C(O)=[N:2]1 (rearrangement): broken N2-C3; formed C1-N2, C1-C3; barrier 60.0 ± 0.6 kcal/mol   reaction energy -17.6 ± 0.6 kcal/mol

---

C[C@H]1[C@H](Cl)[C@@H:2]([NH2:3])[PH:1]1 → C[C@@H]([C@H](Cl)[CH:2]=[NH:3])[PH2:1] (rearrangement): broken P1-C2, N3-H4; formed P1-H4; barrier 53.8 ± 2.1 kcal/mol   reaction energy 6.4 ± 0.5 kcal/mol

C[C@@H:1]1[PH:2][C@H:3](N)[C@H:4]1Cl → C[CH:1]=[PH:2].N/[CH:3]=[CH:4]\Cl (retro-[2+2] cycloaddition): broken C1-C4, P2-C3; barrier 58.5 ± 0.5 kcal/mol   reaction energy 28.8 ± 0.5 kcal/mol

N[C@@H]1[C@@H](Cl)[C@H:2]([CH3:1])[PH:3]1 → N[C@H]([C@@H](Cl)[CH:2]=[CH2:1])[PH2:3] (rearrangement): broken C1-H4, C2-P3; formed P3-H4; barrier 60.5 ± 2.1 kcal/mol   reaction energy 12.9 ± 0.5 kcal/mol

C[C@H:1]1[C@H](Cl)[C@@H:3]([NH2:4])[PH:2]1 → C[C@H:1]1[C@H](Cl)[C@H:3]1[PH:2][NH2:4] (rearrangement): broken C1-P2, C3-N4; formed C1-C3, P2-N4; barrier 92.4 ± 0.6 kcal/mol   reaction energy 5.0 ± 0.5 kcal/mol

---

CC1=C(Br)[O:1][CH2:2]N1C → C/C(=C(\Br)[O-:1])[N+](C)=[CH2:2] (ring opening): broken O1-C2; barrier 17.5 ± 0.6 kcal/mol   reaction energy 4.0 ± 0.6 kcal/mol

CC1=[C:1]([Br:2])O[CH2:3]N1C → CC1=[CH:1]O[CH:3]([Br:2])N1C (rearrangement): broken C1-Br2, C3-H4; formed C1-H4, Br2-C3; barrier 60.4 ± 0.6 kcal/mol   reaction energy -14.2 ± 0.6 kcal/mol